Computed reactions, easiest found (electronic energies, gas phase; relative to separate molecules)

Reactant: N/C=C(\O)C(O)C(=S)CN
Product: NCC1=C(O)[C@@H](O)[C@@H](N)S1
Barrier: 50.2 ± 0.8 kcal/mol
Reaction energy: -14.6 ± 0.7 kcal/mol

Reactant: N/C=C(\O)C(O)C(=S)CN
Product: N/C=C1/S[C@@](O)(CN)[C@@H]1O
Barrier: 50.4 ± 0.7 kcal/mol
Reaction energy: -3.1 ± 0.7 kcal/mol

---

Reactant: C/C=C1\CN1.C[C@@]12O[C@@H]1C2=S
Product: C[C@@H](S[C@@H]1[C@H]2O[C@]21C)C1=CN1
Barrier: 39.0 ± 0.8 kcal/mol
Reaction energy: +8.0 ± 0.8 kcal/mol

---

Reactant: C=C1C(Cl)=CC1C
Product: C=C=C(Cl)/C=C/C
Barrier: 39.9 ± 0.5 kcal/mol
Reaction energy: +5.4 ± 0.5 kcal/mol

Reactant: C=C1C(Cl)=CC1C
Product: C=C1[C@]2(C)C[C@]12Cl
Barrier: 77.8 ± 2.1 kcal/mol
Reaction energy: +25.6 ± 0.5 kcal/mol

Reactant: C=C1C(Cl)=CC1C
Product: CC1=C(Cl)[C@@H]2C[C@H]12
Barrier: 81.0 ± 2.1 kcal/mol
Reaction energy: +15.2 ± 0.5 kcal/mol

Reactant: C=C1C(Cl)=CC1C
Product: CC1=CC(Cl)=C1C
Barrier: 83.5 ± 0.5 kcal/mol
Reaction energy: +29.8 ± 0.5 kcal/mol